Calculated reactions (electronic energies, gas phase; reactants and products apart; closed-shell steps only; from a machine-learned potential, ±3 kJ/mol)

NC[N:3](CF)[CH3:2].NPC[NH2:1]>>NC[NH:3]CF.NPC[NH:1][CH3:2]
broken N1-H4, C2-N3; formed N1-C2, H4-N3
Ea = 383 kJ/mol, energy change 13 kJ/mol